Computed reactions, easiest found (gas phase, electronic energies; products apart, ions in contact)

product, reaction energy, barrier (kcal/mol)

Start: NB/C(N)=C\S
NB1SC=C1N.[H][H]	+19.0 ± 0.5	47.9 ± 0.7  (loss of hydrogen)
NBC(N)C=S	+3.2 ± 0.4	49.2 ± 0.4  ([1,3] hydrogen shift)
N=[BH-]C(=[NH2+])CS	+32.1 ± 0.4	51.9 ± 0.4  ([1,4] hydrogen shift)
N=C(BN)CS	+1.1 ± 0.4	63.4 ± 0.4  ([1,3] hydrogen shift)

Start: C=C(C)CC=C=CC
C/C=C1/C[C@@]2(C)C[C@@H]12	-0.5 ± 0.3	38.7 ± 0.4
C/C=C1\C[C@@]2(C)C[C@@H]12	-0.6 ± 0.3	38.8 ± 0.4
C/C=C1\C=CC(C)C1	-31.6 ± 0.3	67.0 ± 0.3
C=C1CC=C(CC)C1	-28.1 ± 0.3	87.2 ± 0.4

Start: NN(CCCl)OOCF
N[N+](=O)CCCl.[O-]CF	-9.4 ± 0.7	4.2 ± 0.6  (dissociation)
N=NCCCl.OOCF	-11.5 ± 0.6	35.0 ± 0.6

Start: C/C=C(/CCC)C(N)=S
C=C/C(CCC)=C(/N)S	+14.2 ± 0.6	35.2 ± 0.6  ([1,5] hydrogen shift)
C/C=C(/CCC)C(=N)S	+11.3 ± 0.6	38.1 ± 0.6  ([1,3] hydrogen shift)
CCCC1(CC)SC1=N	+13.2 ± 0.6	60.4 ± 0.6
C=C[C@@]1(CCC)S[C@@H]1N	+15.9 ± 0.6	73.6 ± 2.1